Lowest calculated barriers found (gas phase, electronic energies; relative to separate molecules; machine-learned potential)

reaction, barrier, reaction energy (kcal/mol)
C=CN.Oc1ccccc1>>C[C@@H](N)[C@H]1C=CC=CC1=O  20.5 ± 0.7  -3.5 ± 0.7
C=CN.Oc1ccccc1>>N=CCC1CC=CC=C1O  47.6 ± 0.7  7.0 ± 0.7
C=CN.Oc1ccccc1>>CC(N)c1ccccc1O  64.2 ± 0.7  -28.5 ± 0.7
C=CN.Oc1ccccc1>>C=C(N)C1C=CCC(O)=C1  65.6 ± 0.7  6.1 ± 0.7
C=CC(C)(C)C.C=P>>C=PCCC(C)(C)C  29.9 ± 0.6  -27.2 ± 0.6
C=CC(C)(C)C.C=P>>C=PC(C)C(C)(C)C  30.2 ± 0.6  -26.3 ± 0.6
C=CC(C)(C)C.C=P>>C=CC(C)(C)CCP  68.2 ± 0.6  -22.9 ± 0.6
C=CC(C)(C)C.C=P>>CCPCC=C(C)C  71.1 ± 2.1  -28.9 ± 0.6
C=CC(C)(C)C.C=P>>CC1PCCC1(C)C  71.1 ± 0.6  -46.4 ± 0.6
C=CC(C)(C)C.C=P>>C=CC(C)(C)CPC  72.2 ± 0.6  -26.9 ± 0.6
C=CCc1ccccc1.C=P>>CPC/C=C/c1ccccc1  17.8 ± 0.8  -33.2 ± 0.8
C=CCc1ccccc1.C=P>>C=CC[C@]12C=C[C@H](C=C1)PC2  19.5 ± 0.8  -6.6 ± 0.8
C=CCc1ccccc1.C=P>>PCC/C=C/c1ccccc1  20.4 ± 0.8  -28.2 ± 0.8
C=CCc1ccccc1.C=P>>C=PCCCc1ccccc1  31.0 ± 0.8  -28.4 ± 0.8
C=CCc1ccccc1.C=P>>C=PC(C)Cc1ccccc1  34.2 ± 0.8  -28.1 ± 0.8
C=CCc1ccccc1.C=P>>C=CCC1=CC=CCC1P=C  44.2 ± 0.8  5.3 ± 0.8
C=CCc1ccccc1.C=P>>C=CCC1(P=C)C=CCC=C1  46.9 ± 0.8  8.7 ± 0.8
C=CBr.C=P>>C=PCCBr  27.9 ± 0.4  -30.0 ± 0.3
C=CBr.C=P>>BrC1CPC1  31.8 ± 2.0  -36.5 ± 0.3
C=CBr.C=P>>C=PC(C)Br  33.1 ± 0.4  -30.5 ± 0.3
C=CBr.C=P>>C=C(Br)PC  64.0 ± 0.4  -32.0 ± 0.3
C=CBr.C=P>>CP/C=C/Br  64.1 ± 0.4  -30.8 ± 0.3
C=COc1ccccc1.C=P>>C=COC1=C[C@@H]2C=C[C@H]1CP2  19.7 ± 0.8  -7.7 ± 0.8
C=COc1ccccc1.C=P>>C=CO[C@]12C=C[C@H](C=C1)PC2  20.2 ± 0.8  -5.7 ± 0.8
C=COc1ccccc1.C=P>>C=COC1=CCC(P=C)C=C1  45.0 ± 0.8  6.6 ± 0.8
C=COc1ccccc1.C=P>>O=CCPCc1ccccc1  49.8 ± 2.1  -45.1 ± 0.8
C=COc1ccccc1.C=P>>C=COC1=CC=CCC1P=C  51.0 ± 0.9  5.0 ± 0.8
C=CB(O)O.C=P>>C=PCCB(O)O  26.7 ± 0.5  -23.6 ± 0.5
C=CB(O)O.C=P>>C=CB(O)OPC  32.8 ± 0.5  -34.1 ± 0.5
C=CB(O)O.C=P>>OB(O)C1CCP1  43.6 ± 0.6  -27.9 ± 0.5
C=CB(O)O.C=P>>C=CB(O)OCP  44.9 ± 0.5  -10.8 ± 0.5
C=C[Si](C)(C)C.C=P>>C=PCC[Si](C)(C)C  25.6 ± 0.6  -27.6 ± 0.6
C=C[Si](C)(C)C.C=P>>C=PC(C)[Si](C)(C)C  28.4 ± 0.6  -30.1 ± 0.6
C=C[Si](C)(C)C.C=P>>C=C(PC)[Si](C)(C)C  42.7 ± 0.6  -31.7 ± 0.6
C=Cc1ccc(F)cc1.C=P>>FC1=CC2PCCC=C2C=C1  14.6 ± 0.8  -18.6 ± 0.8
C=Cc1ccc(F)cc1.C=P>>C=C[C@]12C=C[C@](F)(C=C1)CP2  19.5 ± 0.8  -5.6 ± 0.8
C=Cc1ccc(F)cc1.C=P>>C=CC1=C[C@@H]2PC[C@H]1C=C2F  19.5 ± 0.8  -8.8 ± 0.8
C=Cc1ccc(F)cc1.C=P>>C=C[C@]1(P=C)C=C[C@H](F)C=C1  46.8 ± 0.8  11.2 ± 0.8